Lowest calculated barriers found (gas phase, electronic energies; reactants and products apart; machine-learned potential)

From O/C=C/c1ccccc1.P
- OC(P)Cc1ccccc1: activation energy 46.9 ± 0.7 kcal/mol, energy change -19.7 ± 0.7 kcal/mol

From Nc1ccc(/C=C\O)cc1.P
- Nc1ccc(CC(O)P)cc1: activation energy 48.4 ± 0.8 kcal/mol, energy change -18.9 ± 0.8 kcal/mol
- Nc1ccc(C(P)CO)cc1: activation energy 78.4 ± 2.1 kcal/mol, energy change -18.0 ± 0.8 kcal/mol

From O=C(O)/C=C/O.P
- O=C(O)CC(O)P: activation energy 47.9 ± 0.5 kcal/mol, energy change -17.6 ± 0.5 kcal/mol
- O=C(O)C(P)CO: activation energy 53.0 ± 2.1 kcal/mol, energy change -16.3 ± 0.5 kcal/mol
- O/C=C/C(O)(O)P: activation energy 56.8 ± 0.5 kcal/mol, energy change 10.6 ± 0.5 kcal/mol
- OC(O)=CC(O)P: activation energy 61.5 ± 0.5 kcal/mol, energy change 6.3 ± 0.5 kcal/mol

From O=[N+]([O-])/C=C/O.P
- O/C=C/N(O)OP: activation energy 37.0 ± 2.1 kcal/mol, energy change -5.5 ± 0.5 kcal/mol
- O=N/C=C/O.O=[PH3]: activation energy 42.3 ± 2.1 kcal/mol, energy change -23.6 ± 0.5 kcal/mol

From C=C/C=C/O.O=P(O)(O)O
- C=CC(C=O)P(O)(O)(O)O: activation energy 25.5 ± 0.7 kcal/mol, energy change 13.0 ± 0.8 kcal/mol
- C=CC(CO)OP(=O)(O)O: activation energy 37.2 ± 0.7 kcal/mol, energy change -11.9 ± 0.7 kcal/mol

From O/C=C\c1ccc(Cl)cc1.c1ccncc1
- O[C@@H]1[C@H](c2ccc(Cl)cc2)[C@@H]2C=C[C@H]1N=C2: activation energy 33.9 ± 1.1 kcal/mol, energy change 1.4 ± 1.1 kcal/mol
- O[C@@H]1[C@H](c2ccc(Cl)cc2)C2C=CN1C=C2: activation energy 43.8 ± 1.1 kcal/mol, energy change 17.4 ± 1.1 kcal/mol

From C=CO.c1ccncc1
- O=CCC1C=CC=CN1: activation energy 22.4 ± 0.7 kcal/mol, energy change -0.8 ± 0.6 kcal/mol
- O[C@@H]1C[C@@H]2C=C[C@H]1C=N2: activation energy 32.2 ± 0.7 kcal/mol, energy change -3.4 ± 0.6 kcal/mol
- O[C@@H]1C[C@H]2C=C[C@@H]1C=N2: activation energy 32.4 ± 0.7 kcal/mol, energy change -3.0 ± 0.6 kcal/mol
- O[C@@H]1C[C@H]2C=C[C@@H]1N=C2: activation energy 33.5 ± 0.6 kcal/mol, energy change -3.3 ± 0.6 kcal/mol
- O[C@@H]1C[C@@H]2C=C[C@H]1N=C2: activation energy 34.1 ± 0.7 kcal/mol, energy change -3.1 ± 0.6 kcal/mol
- O=CCC1CC=CC=N1: activation energy 43.1 ± 0.6 kcal/mol, energy change -0.9 ± 0.6 kcal/mol
- O=CCC1C=CN=CC1: activation energy 45.2 ± 0.6 kcal/mol, energy change 0.7 ± 0.6 kcal/mol
- O=CCC1C=NC=CC1: activation energy 46.0 ± 0.7 kcal/mol, energy change 1.2 ± 0.6 kcal/mol
- O=CCC1C=CC=NC1: activation energy 48.0 ± 0.6 kcal/mol, energy change 2.6 ± 0.6 kcal/mol
- OC1CN2C=CC1C=C2: activation energy 49.5 ± 0.7 kcal/mol, energy change 16.4 ± 0.6 kcal/mol
- O/C=C/C1C=CCC=N1: activation energy 54.8 ± 0.7 kcal/mol, energy change 10.2 ± 0.6 kcal/mol

From O/C=C/F.c1ccncc1
- O=C[C@@H](F)[C@@H]1CC=CC=N1: activation energy 42.0 ± 0.7 kcal/mol, energy change -5.1 ± 0.7 kcal/mol
- O=C[C@@H](F)[C@H]1C=NC=CC1: activation energy 43.1 ± 0.7 kcal/mol, energy change -3.1 ± 0.7 kcal/mol

From CN(C)/C=C\O.c1ccncc1
- CN(C)[C@@H](C=O)[C@H]1CC=CC=N1: activation energy 37.9 ± 0.8 kcal/mol, energy change 5.7 ± 0.8 kcal/mol
- CN(C)[C@@H](C=O)[C@@H]1C=NC=CC1: activation energy 39.6 ± 0.8 kcal/mol, energy change 7.0 ± 0.8 kcal/mol

From O/C=C\c1cccs1.c1ccncc1
- O/C=C\C1=C[C@@H]2[C@H](S1)[C@H]1C=C[C@@H]2N=C1: activation energy 41.5 ± 1.0 kcal/mol, energy change 10.9 ± 1.0 kcal/mol

From CC(C)/C=C\O.c1ccncc1
- CC(C)[C@@H]1[C@H](O)[C@@H]2C=C[C@H]1N=C2: activation energy 35.8 ± 0.9 kcal/mol, energy change -0.2 ± 0.9 kcal/mol
- CC(C)[C@@H](C=O)[C@@H]1C=NC=CC1: activation energy 48.9 ± 0.8 kcal/mol, energy change 3.6 ± 0.9 kcal/mol
- CC(C)[C@@H](CO)[C@@H]1C=CC=C=N1: activation energy 98.5 ± 0.9 kcal/mol, energy change 52.7 ± 0.9 kcal/mol

From N/C=C/O.c1ccncc1
- N[C@@H](C=O)[C@@H]1C=CN=CC1: activation energy 40.2 ± 0.7 kcal/mol, energy change -1.3 ± 0.7 kcal/mol
- N[C@@H](C=O)[C@@H]1CC=CC=N1: activation energy 41.1 ± 0.7 kcal/mol, energy change -3.1 ± 0.7 kcal/mol
- N=C[C@@H](O)[C@H]1C=NC=CC1: activation energy 49.1 ± 0.7 kcal/mol, energy change 4.5 ± 0.7 kcal/mol
- N=C[C@@H](O)[C@H]1CC=CC=N1: activation energy 50.3 ± 0.7 kcal/mol, energy change -0.1 ± 0.7 kcal/mol